Computed barriers for different R in [R]C(C=C)OCC=C (gas phase, electronic energies; lowest routes found; from a machine-learned potential)

R = isopropyl: C=CCOC(C=C)C(C)C → CC(C)C1=CCCCCO1

barrier, kJ/mol
C=CCOC(C=C)C1CC1 → C1=C(C2CC2)OCCCC1: 191 ± 2
C=CCOC(S)C=C → SC1=CCCCCO1: 199 ± 2
C=CCOC(C=C)NC(C)=O → CC(=O)NC1=CCCCCO1: 200 ± 3
C=CCOC(C=C)C(=O)OC → COC(=O)C1=CCCCCO1: 184 ± 2
C=CCOC(C=C)C(N)=O → NC(=O)C1=CCCCCO1: 184 ± 3
C=CCOCC=C → C1=COCCCC1: 193 ± 1
C=CCOC(C=C)CC#N → N#CCC1=CCCCCO1: 195 ± 3
C=CCOC(C=C)C(F)(F)F → FC(F)(F)C1=CCCCCO1: 193 ± 3
C=CCOC(O)C=C → OC1=CCCCCO1: 208 ± 1
C=CCOC(C#N)C=C → N#CC1=CCCCCO1: 189 ± 3
C=CCOC(C=C)CN → NCC1=CCCCCO1: 201 ± 3
C=CCOC(C=C)CC(C)=O → CC(=O)CC1=CCCCCO1: 197 ± 2
C=CCOC(C=C)C(C)C → CC(C)C1=CCCCCO1: 193 ± 2
C=CCOC(C=C)B(O)O → OB(O)C1=CCCCCO1: 180 ± 3
C=CCOC([SiH3])C=C → [SiH3]C1=CCCCCO1: 183 ± 2
C=CCOC(C=C)CF → FCC1=CCCCCO1: 190 ± 3
C=CCOC(C=C)N(C)C → CN(C)C1=CCCCCO1: 192 ± 3
C=CCOC(C=C)CCl → ClCC1=CCCCCO1: 188 ± 3
C=CCOC(Br)C=C → BrC1=CCCCCO1: 213 ± 2